Isomers, calculated energies in kJ/mol (gas phase, electronic energies; best shapes found; machine-learned potential, ±2 kJ/mol)

C[C@@H]1CCC(=O)[C@@H]1SC#CO  0
CC1CCC(O)=C1SC#CO  25
CC1CCC(O)=C1[S+]=C=C[O-]  47

CC1=NC(F)CO1  0
C=C1NCC(F)O1  53
C=C1NC(F)CO1  53
C=C(/N=C/F)OC  118
C=C=NC(F)CO  141

CC1=CS[C@@](F)(Cl)N[C@@H](C)S1  0
CC(=S)CS/C(F)=N\C(C)Cl  21
C/C=N\C(F)(Cl)SCC(C)=S  58
C/C=N\C(F)(CC(C)=S)SCl  59

N#CC1=NC(Cl)CC1  0
N#CC1(Cl)CCC=N1  17
N=C=C1CCC(Cl)=N1  94
N#C[C-]1CCC(Cl)=[NH+]1  125